Calculated relative energies of isomers, kcal/mol (gas phase, no zero-point energy; best shapes found; from a machine-learned potential, ±0.9 kcal/mol)

isomer,energy
COc1ccc(C2CNC2=O)cc1,0.0
COc1ccc(C2CN=C2O)cc1,15.6
C=[NH+]/C([O-])=C/c1ccc(OC)cc1,38.1